Calculated reactions (gas phase, electronic energies; closed-shell steps only)

From CO/C(F)=C(/C)NN

| product | barrier (kcal/mol) |
|---|---|
| C/C(=C(/[O-])F)[NH+](C)N | 40.4 ± 2.1 |
| COC(F)/C(C)=[NH+]/[NH-] | 70.0 ± 0.6 |

From C=C[C@]1([C@H](C)O)C[C@@H]1C

| product | barrier (kcal/mol) |
|---|---|
| C=CC/C(=C\C)C(C)O | 38.0 ± 0.4 |
| C/C=C1\CC1C.CC=O | 50.1 ± 0.4 |
| C/C=C1\CC1C.C=CO | 70.4 ± 0.4 |
| C.C=C[C@]1(C=O)C[C@@H]1C | 86.3 ± 0.4 |

From C[C@]1(F)S[C@@H](N)[C@H]1Cl

| product | barrier (kcal/mol) |
|---|---|
| C[C@](F)(S)[C@H](Cl)C=N | 28.3 ± 0.6 |
| CC(F)(CCl)SC=N | 101.9 ± 0.6 |